Substituent effects on [R]C=O with aniline (addition), calculated (electronic energies, gas phase; relative to separate molecules; closed-shell steps only; lowest routes found; from a machine-learned potential, ±3 kJ/mol)

R = cyano: N#CC=O.Nc1ccccc1 → N#CCOC1C=CC=CC1=N

barrier, reaction energy (kJ/mol)
R = cyano, 221, +77
R = H, 244, +82
R = fluoromethyl, 249, +93
R = vinyl, 253, +117
R = methoxy, 333, +179